Calculated reactions, lowest barriers found (gas phase, no zero-point energy; products apart)

reaction, reaction energy, barrier (kcal/mol)
C/C=C(/SC)C(=O)NO>>C=C/C(SC)=C(\O)NO  20 ± 1  39 ± 1
C/C=C(/SC)C(=O)NO>>CCC(=[S+]/C)/C([O-])=N/O  23 ± 1  48 ± 1
C/C=C(/SC)C(=O)NO>>C=C/C(SC)=C(/[O-])[NH2+]O  35 ± 1  54 ± 1
FC(=S)[C@@]1(Br)C[C@H](Br)O1>>Br.FC(=S)C1=CC(Br)O1  25 ± 1  48 ± 2
FC(=S)[C@@]1(Br)C[C@H](Br)O1>>C=C(Br)C(F)=S.O=CBr  3 ± 1  49 ± 2
FC(=S)[C@@]1(Br)C[C@H](Br)O1>>Br.FC(=S)C1(Br)C=CO1  30 ± 1  53 ± 1
FC(=S)[C@@]1(Br)C[C@H](Br)O1>>F[C@H]([S-])[C@@]1(Br)CC(Br)=[O+]1  56 ± 2  63 ± 1
FC(=S)[C@@]1(Br)C[C@H](Br)O1>>OC(Br)(/C=C/Br)C(F)=S  -6 ± 1  95 ± 1
FC(=S)[C@@]1(Br)C[C@H](Br)O1>>F[C@@](S)(Br)C1=C[C@H](Br)O1  18 ± 1  96 ± 1
CCC[Si](C)(Br)C=S>>CCC[Si@@]1(C)S[C@@H]1Br  16 ± 1  44 ± 1
CCC[Si](C)(Br)C=S>>C/[Si](Br)=C/S.C=CC  52 ± 1  56 ± 1
CCC[Si](C)(Br)C=S>>Br.CC/C=[Si](\C)C=S  75 ± 1  77 ± 1
CCC[Si](C)(Br)C=S>>Br.C=[Si](C=S)CCC  77 ± 1  78 ± 1
CCC[Si](C)(Br)C=S>>C.CCC[Si](Br)=C=S  52 ± 1  94 ± 2
CC1(C#N)NC1=O>>CC(=N)C#N.[C-]#[O+]  -18 ± 1  33 ± 1
CC1(C#N)NC1=O>>CC(C#N)N=C=O  -33 ± 1  51 ± 1
CC1(C#N)NC1=O>>CC1(C#N)N=C1O  6 ± 1  72 ± 1
CC1(C#N)NC1=O>>CC(=C=N)N=C=O  -9 ± 1  74 ± 1